Lowest calculated barriers found (electronic energies, gas phase; reactants and products apart; closed-shell steps only; from a machine-learned potential)

# CC/C(C)=C/[SiH2]CCl

| product | barrier (kcal/mol) | reaction energy (kcal/mol) |
|---|---|---|
| CC/C(C)=C/[SiH](C)Cl | 55.1 ± 0.6 | -44.0 ± 0.6 |
| CC/C(C)=C/C[SiH2]Cl | 75.0 ± 0.6 | -32.3 ± 0.6 |
| C=[SiH]/C=C(\C)CC.Cl | 78.0 ± 2.1 | 33.5 ± 0.6 |
| C=C(C=[SiH2])CC.CCl | 80.0 ± 0.6 | 46.9 ± 0.6 |
| C/C=C(/C)C=[SiH2].CCl | 96.1 ± 0.6 | 44.9 ± 0.6 |

# N#C[C@H]1C[C@@]2(Cl)CON12

| product | barrier (kcal/mol) | reaction energy (kcal/mol) |
|---|---|---|
| C=CC#N.ClC1=NOC1 | 66.9 ± 2.1 | 8.7 ± 0.6 |
| N#CC1=NC(Cl)(CO)C1 | 129.9 ± 0.6 | -47.0 ± 0.6 |

# C=C(F)[Si](C)(N)CBr

| product | barrier (kcal/mol) | reaction energy (kcal/mol) |
|---|---|---|
| C[Si](N)(Br)C1(F)CC1 | 48.8 ± 0.6 | -21.8 ± 0.6 |
| C=C(F)[Si](C)(Br)CN | 50.9 ± 0.6 | -3.0 ± 0.6 |
| C[C@]1(F)N[Si@]1(C)CBr | 78.8 ± 0.6 | 24.3 ± 0.6 |
| C[C@]1(F)N[Si@@]1(C)CBr | 79.2 ± 0.6 | 24.2 ± 0.6 |
| C=C(F)[Si](C)=N.CBr | 83.7 ± 0.6 | 52.4 ± 0.6 |

# CC1(C)N=NCN1

| product | barrier (kcal/mol) | reaction energy (kcal/mol) |
|---|---|---|
| N#N.[CH2-][NH+]=C(C)C | 16.6 ± 0.5 | -0.5 ± 0.6 |
| C.Cc1nnc[nH]1 | 66.6 ± 0.5 | -11.9 ± 0.5 |

# COC1=CCCC1CF

| product | barrier (kcal/mol) | reaction energy (kcal/mol) |
|---|---|---|
| C=C1CCC=C1OC.F | 62.8 ± 0.6 | 8.5 ± 0.6 |
| CO[C@]12C[C@H]1CC[C@H]2F | 80.4 ± 0.6 | 8.7 ± 0.6 |
| CF.COC1=CCC=C1 | 81.6 ± 0.6 | 22.6 ± 0.6 |
| C=C/C(OC)=C(\C)CF | 93.9 ± 0.6 | 18.2 ± 0.6 |

# C=C/N=C(/C)F.CB1CC1(Cl)Cl

| product | barrier (kcal/mol) | reaction energy (kcal/mol) |
|---|---|---|
| C/C=[N+]1\[B-]2(C)C(C1(C)F)C2(Cl)Cl | 54.5 ± 2.2 | -45.0 ± 0.8 |